Lowest calculated barriers found (gas phase, no zero-point energy; reactants and products apart; closed-shell steps only; ±0.7 kcal/mol)

reaction, reaction energy, barrier (kcal/mol)
N.N#Cc1ccc(CN)cc1 -> N=C(N)c1ccc(CN)cc1 | -9.6 | 55.6
N.N#Cc1ccc(CN)cc1 -> N#CC1=C[C@H](N)[C@@H](CN)C=C1 | 19.4 | 72.7
CP(C)CN.N -> C.CP(N)CN | -5.8 | 69.6
CP(C)CN.N -> CN.CP(C)N | -3.1 | 69.7
B.NCc1ccc(Cl)cc1 -> [BH3-][NH2+]Cc1ccc(Cl)cc1 | -36.5 | 2.1
B.NCc1ccc(Cl)cc1 -> BC1C=C(CN)CC=C1Cl | -2.2 | 37.7
B.NCc1ccc(Cl)cc1 -> B[C@@]1(CN)C=C[C@H](Cl)C=C1 | 0.5 | 39.6